Lowest calculated barriers found (gas phase, electronic energies; reactants and products apart; closed-shell steps only; machine-learned potential)

From CNC(C)(O)NO
* CC(=O)NO.CN, barrier 36.1 ± 0.5 kcal/mol, reaction energy 1.2 ± 0.5 kcal/mol
* CN/C(C)=N/O.O, barrier 41.7 ± 0.5 kcal/mol, reaction energy -0.1 ± 0.5 kcal/mol
* C/N=C(\C)NO.O, barrier 47.6 ± 0.5 kcal/mol, reaction energy 6.9 ± 0.5 kcal/mol
* C/C(O)=N/O.CN, barrier 49.1 ± 0.5 kcal/mol, reaction energy 2.3 ± 0.5 kcal/mol
* CNC(O)(O)NC, barrier 66.3 ± 0.5 kcal/mol, reaction energy -34.5 ± 0.5 kcal/mol
From N=C1CCS/C1=C/N
* N=CC1=C(N)CCS1, barrier 10.6 ± 0.6 kcal/mol, reaction energy 1.2 ± 0.6 kcal/mol
* N/C=C1/SCC=C1N, barrier 85.9 ± 0.6 kcal/mol, reaction energy 7.0 ± 0.6 kcal/mol
* CCS/C(C#N)=C/N, barrier 99.2 ± 0.6 kcal/mol, reaction energy 4.8 ± 0.6 kcal/mol
From CN[C@@H](C)[C@@]1(C)CN1C#N
* C=C(CN=C=N)C(C)NC, barrier 38.4 ± 0.7 kcal/mol, reaction energy -3.0 ± 0.7 kcal/mol
* CN/C(C)=C(/C)CN=C=N, barrier 39.6 ± 0.7 kcal/mol, reaction energy -7.8 ± 0.7 kcal/mol
* C=C(CNC#N)C(C)NC, barrier 58.1 ± 0.7 kcal/mol, reaction energy -9.1 ± 0.7 kcal/mol
* CC1NCN(C#N)C1(C)C, barrier 65.7 ± 2.1 kcal/mol, reaction energy -28.1 ± 0.7 kcal/mol
From C[C@H](O)C[C@H](C=O)[C@@H](C)O
* CC(O)C/C=C/O.CC=O, barrier 36.2 ± 0.4 kcal/mol, reaction energy 22.2 ± 0.4 kcal/mol
* C[C@H](O)C[C@@H]1[C@H](O)O[C@@H]1C, barrier 51.0 ± 0.4 kcal/mol, reaction energy 8.7 ± 0.4 kcal/mol
* C/C=C(\C=O)CC(C)O.O, barrier 60.5 ± 0.4 kcal/mol, reaction energy 9.2 ± 0.4 kcal/mol
* CC(O)CCC=O.CC=O, barrier 88.8 ± 0.4 kcal/mol, reaction energy 13.2 ± 0.4 kcal/mol
* C.CC(O)CC(C=O)C=O, barrier 92.7 ± 0.4 kcal/mol, reaction energy 13.5 ± 0.4 kcal/mol
From C=CC1=CC1O.Cl[C@@]12C[C@@H]1NO2
* C/C=C1\[C@@H]([C@]23C[C@@]2(Cl)ON3)[C@H]1O, barrier 54.1 ± 0.8 kcal/mol, reaction energy -36.9 ± 0.8 kcal/mol
From C=C=C(C)C(=S)OCO
* C=C=C(C)C(=O)S.C=O, barrier 25.3 ± 0.6 kcal/mol, reaction energy 14.0 ± 0.6 kcal/mol
* C=C1SC(OCO)=C1C, barrier 30.2 ± 0.7 kcal/mol, reaction energy 4.7 ± 0.7 kcal/mol
* Cc1ccsc1OCO, barrier 46.9 ± 0.6 kcal/mol, reaction energy -28.0 ± 0.6 kcal/mol
* C=C1OCOC(=S)C1C, barrier 58.9 ± 0.7 kcal/mol, reaction energy -15.2 ± 0.6 kcal/mol
* C=C1OCOC(S)=C1C, barrier 69.6 ± 0.7 kcal/mol, reaction energy -13.4 ± 0.6 kcal/mol
From NC1=CC(Cl)C1=C=S
* NC(=C=C=S)/C=C/Cl, barrier 27.2 ± 0.6 kcal/mol, reaction energy -7.0 ± 0.6 kcal/mol
* NC1=CC=C1C(=S)Cl, barrier 35.7 ± 0.6 kcal/mol, reaction energy 4.0 ± 0.6 kcal/mol
* N=C=CC(Cl)C#CS, barrier 46.0 ± 0.6 kcal/mol, reaction energy 18.5 ± 0.6 kcal/mol
* NC1=CC(Cl)=C1C=S, barrier 73.2 ± 0.7 kcal/mol, reaction energy 4.9 ± 0.6 kcal/mol
From C=CC/N=C\N=S
* C=C/C=N\C=N/S, barrier 11.6 ± 2.1 kcal/mol, reaction energy -23.2 ± 2.1 kcal/mol
* C=CS/N=C/N=C, barrier 60.7 ± 2.1 kcal/mol, reaction energy -17.6 ± 2.1 kcal/mol